[3+2] cycloaddition, calculated barrier and reaction energy (gas phase, no zero-point energy; relative to separate molecules)

barrier, reaction energy in kcal/mol
CCC=C=O.O=[O+][O-] | CCC1OOOC1=O | 4.3 ± 0.3 | -73.2 ± 0.4
C#[N+][O-].CC#C/C=C/N(C)C | Cc1cnoc1/C=C/N(C)C | 15.1 ± 0.8 | -80.0 ± 0.8
CN=[N+]=[N-].NC=C=O | CN1N=NC(=O)C1N | 28.1 ± 0.6 | -41.2 ± 0.6
C#[N+][O-].CN(C)/C=C/C(N)=O | CN(C)[C@@H]1ON=C[C@H]1C(N)=O | 9.9 ± 0.8 | -40.8 ± 0.8
C=[N+](C)[O-].CC(=O)/C=C/N(C)C | CC(=O)[C@@H]1CN(C)O[C@H]1N(C)C | 13.3 ± 0.9 | -25.2 ± 0.9
C=CN(C)C.[N-]=[N+]=N | CN(C)C1CN=NN1 | 16.6 ± 0.6 | -23.4 ± 0.6